[1,5] shift of a group: 6 computed examples (gas phase, no zero-point energy; closed-shell steps only; machine-learned potential, ±3 kJ/mol)

(barrier; kJ/mol)
CN1C=CC=C(C(N)=O)C1>>CC1(C(N)=O)C=CC=NC1  263
C=CC1=NC(S)N=N1>>C=Cc1ncn(S)n1  121
C=C1N=C(P)[C@@H](S)[C@@H](O)O1>>OC1C=C(P)N=C(CS)O1  236
C[C@@]1(F)C(Cl)=CC=N[C@@H]1N>>C[C@]1(F)C=NC=C[C@]1(N)Cl  185
O=N/C(O[SiH3])=C1\CO1>>O=C1CON=C1O[SiH3]  83
C=CC1=CC1[SiH3]>>[SiH3]CC=C1C=C1  223